Loss of hydrogen chloride: 10 computed examples (gas phase, electronic energies; products apart; closed-shell steps only; from a machine-learned potential, ±0.6 kcal/mol)

(reaction energy, barrier; kcal/mol)
C=C(C)N(O)C(=O)C(Cl)CF | C=C(C)N(O)C(=O)/C=C/F.Cl | 16.7 | 65.5
C[C@@H](Cl)[C@H](S)[C@H](P)Cl | CC(Cl)/C(S)=C\P.Cl | 15.3 | 58.8
C=C/C=C(\Cl)CON | C=CC=C=CON.Cl | 31.3 | 72.9
C[C@@](O)(Cl)[C@H](O)C=N | C=C(O)C(O)C=N.Cl | 19.1 | 33.5
CO[C@@]1(Cl)C[C@H]1ON | COC1=CC1ON.Cl | 36.4 | 58.1
COC#CC(C)(Cl)COO | COC#C/C(C)=C/OO.Cl | 12.4 | 47.8
N#CC(N)(Cl)C#CF | Cl.N#CC(=N)C#CF | 8.6 | 30.7
CNC(Cl)/C(C#N)=C/N | C/N=C/C(C#N)=C/N.Cl | 11.4 | 15.4
N=CC(P)(Cl)SN | Cl.N=CC(=P)SN | 12.9 | 35.0
CCCC(F)Cl | C[C@@H]1C[C@H]1F.Cl | 28.4 | 70.5